Isomers, calculated energies in kcal/mol (gas phase, no zero-point energy; best shapes found)

| isomer | energy |
|---|---|
| O=NC(Cc1ccc(C(F)(F)F)cc1)[N+](=O)[O-] | 0.0 |
| O=N/C(Cc1ccc(C(F)(F)F)cc1)=[N+](/[O-])O | 1.9 ± 1.2 |
| O=N[C@@H]1C[C@@]23C=CC(C(F)(F)F)=C[C@@H]2ON1O3 | 29.9 ± 1.2 |

| isomer | energy |
|---|---|
| CN1C(=O)CN1S | 0.0 |
| C=C(/N=N/S)OC | 14.2 ± 0.5 |
| COC1=NN(S)C1 | 21.8 ± 0.5 |
| COC1C[N+]([S-])=N1 | 22.6 ± 0.5 |
| COC1=[NH+]N([S-])C1 | 52.7 ± 0.5 |

| isomer | energy |
|---|---|
| C/C=N/CC(C)NC=O | 0.0 |
| C=CNCC(C)NC=O | 4.1 ± 0.6 |
| C=CN(C=O)CC(C)N | 4.9 ± 0.6 |
| C=CN1C[C@@H](C)N[C@@H]1O | 12.0 ± 0.6 |
| C/C=N/CC(C)/N=C/O | 12.7 ± 0.6 |
| C/C=N\CC(C)/N=C/O | 15.5 ± 0.6 |
| C=CNCC(C)/N=C\O | 19.7 ± 0.6 |
| [CH-]=C[NH+]1CC(C)NC1O | 83.4 ± 0.6 |

| isomer | energy |
|---|---|
| CB1CC[C@H](O)[C@H]2C[C@@H]1O2 | 0.0 |
| C=CB(C)C(O)C/C=C\O | 4.8 ± 0.7 |
| C=CB(C)[C@@H]1C[C@H](CO)O1 | 17.9 ± 0.7 |

| isomer | energy |
|---|---|
| C=C(C)N1C=CC(C)C(=S)[SiH2]1 | 0.0 |
| C#C/C(C)=C1\[SiH2]NC(C)CS1 | 9.9 ± 0.8 |
| C#C[C@@H](C)[C@@H]1[SiH2]N=C(C)CS1 | 12.4 ± 0.8 |
| C#C[C@@H](C)[C@@H]1[SiH2]NC(=C)CS1 | 13.6 ± 0.8 |
| C#CC(C)C(=S)[SiH2]NC(=C)C | 27.0 ± 0.8 |
| C#CC(C)C(=S)[SiH2]N=C(C)C | 29.6 ± 0.8 |
| C#CC(C)C(=S)[SiH2]CC(=C)N | 42.5 ± 0.8 |

| isomer | energy |
|---|---|
| CN(C)C/C(C#N)=N\O | 0.0 |
| CN(C)CC(C#N)N=O | 17.2 ± 0.6 |
| C[NH+](C)C/C(C#N)=N/[O-] | 28.1 ± 0.6 |